[1,5] hydrogen shift, calculated (electronic energies, gas phase; closed-shell steps only; ±3 kJ/mol)

barrier, reaction energy in kJ/mol
CC12N=NC1=CN2 | CC12N=CC1=NN2 | 204 | -14
Nc1ccc(S)o1 | N=C1C=CC(S)O1 | 389 | 10
N/N=C(C=S)/C(O)=C/O | N=NC(=C\S)/C(O)=C/O | 66 | 40
C=CC1=CC(N)CC1 | C/C=C1\C=C(N)CC1 | 329 | -33
CCc1ccc(C(=O)OC)o1 | C/C=C1/C=CC(C(=O)OC)O1 | 372 | 72
C=C=C(C=C)CN=C | C#C/C(=C\C)CN=C | 207 | -4
C=C1N=C(OO)N[C@@H](C)[C@@H]1C | CC1=NC(OO)=N[C@@H](C)[C@@H]1C | 270 | -3
C/C=C(\O)C(Cl)=C=C=O | C=C/C(O)=C(/Cl)C=C=O | 279 | -36
C=C=C(C=C)/C=C/CN | C#CC(=C\C)/C=C/CN | 192 | -16
CC(Cl)C#CC1=NC1 | CC(Cl)=C=C=C1CN1 | 287 | 42
CC(C)c1ccc(Cl)o1 | CC(C)=C1C=CC(Cl)O1 | 347 | 30
CC1=C/C(=C(\C)F)CCN1O | C=C(F)C1=CC(C)N(O)CC1 | 347 | 22
CC(C)(N)C(/C=C\O)=N/CCl | CC(C)(N)/C(=C/C=O)NCCl | 145 | -21
OCC1=NC=CC1 | OCC1C=CC=N1 | 118 | 3
C/C=N\C(=N)C(C)NO | C=C/N=C(\N)C(C)NO | 211 | -3